Loss of carbon dioxide, calculated barrier and reaction energy (gas phase, no zero-point energy; products apart, ions in contact; closed-shell steps only)

barrier, reaction energy in kcal/mol
CC1(CNC(=O)O)CN1 → CC1(CN)CN1.O=C=O: 44.1 ± 0.6, 6.2 ± 0.6
C=C=COC(=O)F → C#CCF.O=C=O: 59.1 ± 0.5, -8.1 ± 0.5
C=C=COC(=O)F → C=C=CF.O=C=O: 65.1 ± 0.5, -7.6 ± 0.5
COCCC(O)=[OH+] → CC[OH+]C.O=C=O: 87.1 ± 0.4, -3.4 ± 0.3